Retro-[2+2] cycloaddition, calculated (electronic energies, gas phase; products apart; closed-shell steps only)

(reaction energy, barrier; kJ/mol)
C=CC1=NOC1O>>C=CC#N.O=CO  -216 ± 2  163 ± 9
CSC[C@@](C)(Cl)O[C@@H]1CON1>>C=O.CSCC(C)(Cl)OC=N  -131 ± 3  170 ± 9
OC1(F)OCS1>>C=O.OC(F)=S  42 ± 2  184 ± 2
C#CC1=C[C@@](N)([C@](N)(F)Cl)O1>>C#CC#C.NC(=O)C(N)(F)Cl  5 ± 3  215 ± 3
C[C@@H]1C[C@@H]2CC(=O)[C@@]21C>>C=C=O.CC1=CCC1C  114 ± 2  221 ± 2
C[C@@H]1S[C@@H]2OCC[C@]12Br>>BrC1=COCC1.CC=S  141 ± 3  230 ± 3
C[C@@H]1CC[C@H]1N=C=O>>C=CC.C=CN=C=O  95 ± 2  265 ± 9
NC(N)C1(Cl)CCO1>>C=C(Cl)C(N)N.C=O  79 ± 2  266 ± 2
C[C@@H](CO)[C@@H]1CCO1>>C=CC(C)CO.C=O  55 ± 1  280 ± 1
CC[C@@]1(N)C[C@H](S)[C@H]1Cl>>C=C(N)CC.S/C=C\Cl  79 ± 3  298 ± 9
COC1(O)CCN1O>>C=C.CO/C(O)=N\O  65 ± 2  310 ± 2
C[C@@H]1C[C@@H](C)C1[C@@](O)(Cl)Br>>C/C=C\C(O)(Cl)Br.C=CC  105 ± 3  318 ± 9